Calculated reactions, lowest barriers found (gas phase, electronic energies; products apart; closed-shell steps only)

From CC/N=C(/C)CP
- C=C(C)/N=C/C.P: Ea = 243 ± 2 kJ/mol, ΔE = 88 ± 2 kJ/mol
- C=C(C)N(P)CC: Ea = 257 ± 9 kJ/mol, ΔE = 5 ± 2 kJ/mol
- C=C(C)/N=C\C.P: Ea = 262 ± 2 kJ/mol, ΔE = 98 ± 2 kJ/mol
- C=C(CP)NCC: Ea = 269 ± 2 kJ/mol, ΔE = 10 ± 2 kJ/mol

From OC1CCC(=S)O1
- O=CCCC(=O)S: Ea = 181 ± 2 kJ/mol, ΔE = 7 ± 2 kJ/mol
- O=CCCC(O)=S: Ea = 218 ± 2 kJ/mol, ΔE = 22 ± 2 kJ/mol
- OC1CC=C(S)O1: Ea = 272 ± 2 kJ/mol, ΔE = 58 ± 2 kJ/mol
- O=C(O)CCC=S: Ea = 299 ± 2 kJ/mol, ΔE = -11 ± 2 kJ/mol
- O.S=C1CC=CO1: Ea = 314 ± 2 kJ/mol, ΔE = 86 ± 2 kJ/mol
- CCC(=S)OC=O: Ea = 378 ± 2 kJ/mol, ΔE = 37 ± 2 kJ/mol

From NC/C=C(F)/C=C/[SiH3]
- NC[C@@H]1C(F)=C[C@H]1[SiH3]: Ea = 194 ± 2 kJ/mol, ΔE = 49 ± 2 kJ/mol
- F/C(=C/C[SiH3])C1CN1: Ea = 341 ± 2 kJ/mol, ΔE = 59 ± 2 kJ/mol
- F.NCC=C=C=C[SiH3]: Ea = 350 ± 2 kJ/mol, ΔE = 143 ± 2 kJ/mol
- F.NCC=C=CC=[SiH2]: Ea = 415 ± 3 kJ/mol, ΔE = 188 ± 2 kJ/mol

From CCN1CCC(=S)OC1C
- CCN(CCC=S)C(C)=O: Ea = 228 ± 3 kJ/mol, ΔE = -25 ± 3 kJ/mol
- CC[NH+]1CC=C([S-])OC1C: Ea = 241 ± 3 kJ/mol, ΔE = 154 ± 3 kJ/mol
- CCN1CC=C(S)OC1C: Ea = 253 ± 3 kJ/mol, ΔE = 30 ± 3 kJ/mol
- C=C[NH+](CC)CCC([O-])=S: Ea = 306 ± 3 kJ/mol, ΔE = 139 ± 3 kJ/mol
- C=C.CC1NCCC(=S)O1: Ea = 311 ± 3 kJ/mol, ΔE = 83 ± 3 kJ/mol
- CCN(CC=C=S)C(C)O: Ea = 324 ± 3 kJ/mol, ΔE = 113 ± 3 kJ/mol

From C=C(F)[C@@H](CS)C[C@@H](C)S
- C[C@@H](S)C[C@@H]1CS[C@]1(C)F: Ea = 217 ± 9 kJ/mol, ΔE = -32 ± 3 kJ/mol
- C[C@@H]1C[C@H](CS)[C@H](F)CS1: Ea = 252 ± 9 kJ/mol, ΔE = -84 ± 3 kJ/mol
- C=CCC(CS)C(=C)F.S: Ea = 311 ± 3 kJ/mol, ΔE = 93 ± 3 kJ/mol
- C=C=C(CS)CC(C)S.F: Ea = 321 ± 3 kJ/mol, ΔE = 105 ± 3 kJ/mol
- C#C[C@@H](CS)C[C@@H](C)S.F: Ea = 322 ± 3 kJ/mol, ΔE = 111 ± 3 kJ/mol
- C=C(F)C(C)CS.CC=S: Ea = 334 ± 3 kJ/mol, ΔE = 88 ± 3 kJ/mol
- C=C(F)CCC(C)S.C=S: Ea = 363 ± 3 kJ/mol, ΔE = 114 ± 3 kJ/mol

From C=CC[C@@](N)(O)S[C@@H](C)OC
- C=CCC(=N)O.COC(C)S: Ea = 140 ± 3 kJ/mol, ΔE = 30 ± 3 kJ/mol
- C=CC.COC(C)SC(=N)O: Ea = 226 ± 3 kJ/mol, ΔE = 44 ± 3 kJ/mol
- C=CCC(=N)SC(C)OC.O: Ea = 252 ± 3 kJ/mol, ΔE = 40 ± 3 kJ/mol